Easiest computed reactions found for CC(=O)C(F)(F)F, by partner (electronic energies, gas phase; relative to separate molecules; closed-shell steps only; ±0.7 kcal/mol)

| partner | products | barrier (kcal/mol) | reaction energy (kcal/mol) |
|---|---|---|---|
| hydroxyborane | BOC(C)(O)C(F)(F)F | 20 | -12 |
| phenol | C[C@](O)([C@H]1C=CC=CC1=O)C(F)(F)F | 22 | 0 |
| phosphine | CC(O)(P)C(F)(F)F | 41 | -15 |
| formic acid | CC(O)(OC=O)C(F)(F)F | 8 | -11 |
| hydrogen cyanide | C=C(OC=N)C(F)(F)F | 38 | 3 |
| trimethylphosphine | CP(C)CC(C)(O)C(F)(F)F | 73 | -18 |
| aniline | CC(O)(Nc1ccccc1)C(F)(F)F | 27 | -14 |